Lowest calculated barriers found (electronic energies, gas phase; reactants and products apart; from a machine-learned potential, ±0.6 kcal/mol)

C=CO.N#CCCC#N

| product | barrier (kcal/mol) | reaction energy (kcal/mol) | kind |
|---|---|---|---|
| N#CCCC(=N)CC=O | 24.2 | -16.4 | addition |
| CC(O)N=C=CCC#N | 43.0 | 3.7 | addition |
| N#CCC/C=N/CC=O | 45.4 | -7.2 | addition |
| N#CCC=C=NCCO | 53.4 | 9.8 | addition |
| C=COC(=N)CCC#N | 53.6 | -8.0 | addition |
| N#CCCC1=NC(O)C1 | 63.4 | -3.4 | [2+2] cycloaddition |
| C=C/N=C(\O)CCC#N | 79.3 | -15.9 |  |

CO.N#CCCC(=O)O

| product | barrier (kcal/mol) | reaction energy (kcal/mol) | kind |
|---|---|---|---|
| COC(=O)CCC#N.O | 40.8 | -4.6 |  |